Computed reactions and their energies (gas phase, no zero-point energy; reactants and products apart; closed-shell steps only)

reactant: CSCC1C=CS1
product: CSC/C=C/C=S
reaction energy: -0.22 ± 0.02 eV

reactant: CSCC1C=CS1
product: CSC/C=C\C=S
reaction energy: -0.23 ± 0.02 eV

reactant: CSCC1C=CS1
product: C=C1C=CS1.CS
reaction energy: +0.99 ± 0.02 eV

* * *

reactant: BrC#C[C@H]1S[C@@H]1CBr
product: BrC#C[CH-]/[S+]=C\CBr
reaction energy: +1.31 ± 0.02 eV

reactant: BrC#C[C@H]1S[C@@H]1CBr
product: BrCC1C=C=C(Br)S1
reaction energy: +0.82 ± 0.09 eV

reactant: BrC#C[C@H]1S[C@@H]1CBr
product: S/C(C#CBr)=C\CBr
reaction energy: +0.02 ± 0.02 eV

reactant: BrC#C[C@H]1S[C@@H]1CBr
product: SC(C#CBr)/C=C/Br
reaction energy: +0.33 ± 0.02 eV

reactant: BrC#C[C@H]1S[C@@H]1CBr
product: C=CSC=C=C(Br)Br
reaction energy: +0.12 ± 0.02 eV

* * *

reactant: C=C(F)NCC.COON=S
product: CC/N=C(/F)CSNOOC
reaction energy: -1.21 ± 0.03 eV

* * *

reactant: CN/C(N)=C\Cl.NNC(=O)O
product: C/N=C(\N)C(Cl)C(O)(O)NN
reaction energy: -0.23 ± 0.03 eV

reactant: CN/C(N)=C\Cl.NNC(=O)O
product: CN/C(=C\Cl)NC(O)(O)NN
reaction energy: +0.40 ± 0.03 eV

reactant: CN/C(N)=C\Cl.NNC(=O)O
product: CN[C@H](N)[C@H](Cl)OC(=O)NN
reaction energy: -0.31 ± 0.03 eV

reactant: CN/C(N)=C\Cl.NNC(=O)O
product: CN(C(=O)NN)/C(N)=C\Cl.O
reaction energy: +0.07 ± 0.03 eV

* * *

reactant: CCC1(N)CN1.NNC=C1CC1
product: CCC1(N)CN1.N=[NH+][CH-]C1CC1
reaction energy: +0.03 ± 0.04 eV

reactant: CCC1(N)CN1.NNC=C1CC1
product: CCC1(NC2(CNN)CC2)CN1
reaction energy: -1.02 ± 0.04 eV

* * *

reactant: CC(S)OC=N.N/N=C(/O)CCl
product: CC(S)OC=N.NNC(=O)CCl
reaction energy: -0.52 ± 0.04 eV

reactant: CC(S)OC=N.N/N=C(/O)CCl
product: C[C@H](S)O[C@H](N)O/C(CCl)=N/N
reaction energy: -0.32 ± 0.04 eV

reactant: CC(S)OC=N.N/N=C(/O)CCl
product: C[C@H](S)OCN[C@@](O)(CCl)N=N
reaction energy: +0.12 ± 0.04 eV